[1,3] hydrogen shift, calculated barrier and reaction energy (gas phase, no zero-point energy; closed-shell steps only; from a machine-learned potential)

barrier, reaction energy in kJ/mol
- N#CCc1cccc([O-])c1 → N#CCc1[c-]c(O)ccc1: 227 ± 3, +140 ± 3
- N#CC(Cl)C(O)=C=C=O → N#CC(Cl)C(=O)C=C=O: 146 ± 3, -85 ± 3
- O=Cc1cccc([O-])c1 → O=Cc1[c-]c(O)ccc1: 228 ± 2, +141 ± 2
- C/C=N/C(C)(F)CNN → C=CNC(C)(F)CNN: 310 ± 3, +22 ± 3
- C/C(O)=C1\O[Si@H]1[C@@H](C)N → CC(=O)[C@H]1O[Si@H]1[C@@H](C)N: 199 ± 3, -63 ± 3
- CN=C=C(S)C(C)F → C/N=C/C(=S)C(C)F: 229 ± 9, -41 ± 2